Computed reactions, easiest found (gas phase, no zero-point energy; reactants and products apart; closed-shell steps only; machine-learned potential)

C1[C@H]2O[C@@H]12.C=COCNO

| product | barrier (kJ/mol) | reaction energy (kJ/mol) |
|---|---|---|
| C[C@H](OCNO)C1[C@@H]2O[C@@H]12 | 373 ± 3 | -86 ± 3 |

O=C1NPOC1=C=S

| product | barrier (kJ/mol) | reaction energy (kJ/mol) |
|---|---|---|
| O=C(C#C[S-])N[PH]#[O+] | 188 ± 9 | 166 ± 9 |
| OC1=NPOC1=C=S | 207 ± 2 | 30 ± 2 |
| O=C1[NH+]=PO/C1=C/[S-] | 208 ± 2 | -28 ± 2 |
| N=POC(=C=S)C=O | 283 ± 2 | 72 ± 2 |

C=CC=C.SCOc1ccccc1

| product | barrier (kJ/mol) | reaction energy (kJ/mol) |
|---|---|---|
| C=C[C@H]1C[C@@H]2C=C[C@@]1(OCS)C=C2 | 153 ± 4 | 35 ± 4 |
| C=C=CC[C@H]1C=CC=C[C@@H]1OCS | 282 ± 4 | 108 ± 4 |
| C=CC(=C)C1C=CCC(OCS)=C1 | 292 ± 4 | 38 ± 4 |

O=CO.SCCc1ccccc1

| product | barrier (kJ/mol) | reaction energy (kJ/mol) |
|---|---|---|
| O.O=CSCCc1ccccc1 | 190 ± 4 | 8 ± 4 |
| O=COC1C=C(CCS)C=CC1 | 217 ± 4 | 77 ± 4 |
| O=COC1C=CC(CCS)=CC1 | 226 ± 4 | 82 ± 4 |
| O[C@H]1O[C@@H]2C=C[C@@]1(CCS)C=C2 | 236 ± 4 | 160 ± 4 |

C=COC.OCCCS

| product | barrier (kJ/mol) | reaction energy (kJ/mol) |
|---|---|---|
| COC(C)SCCCO | 165 ± 3 | -90 ± 3 |
| COC(C)OCCCS | 201 ± 3 | -88 ± 3 |
| COCCSCCCO | 230 ± 3 | -68 ± 3 |

C#CCCS.CC(=O)O

| product | barrier (kJ/mol) | reaction energy (kJ/mol) |
|---|---|---|
| C=C(CCS)OC(C)=O | 131 ± 3 | -109 ± 3 |
| CC(=O)O/C=C/CCS | 150 ± 3 | -108 ± 3 |
| CC(O)(O)C=C=CCS | 174 ± 3 | 6 ± 3 |
| C=C(O)OC(=C)CCS | 194 ± 3 | -17 ± 3 |
| C=C(CCS)CC(=O)O | 329 ± 9 | -142 ± 3 |

C/C(=C(\N)O)[C@H](C)[C@H](C)O

| product | barrier (kJ/mol) | reaction energy (kJ/mol) |
|---|---|---|
| C/C(=C(\[NH3+])[O-])[C@H](C)[C@H](C)O | 166 ± 3 | 104 ± 3 |
| CC(=C=O)[C@H](C)[C@H](C)O.N | 178 ± 3 | 79 ± 3 |
| C/C=C(/C)C(N)O.CC=O | 244 ± 3 | 95 ± 3 |
| C/C=C(C)\C(C)=C(\N)O.O | 275 ± 3 | 65 ± 3 |
| CC(=C=N)[C@H](C)[C@H](C)O.O | 281 ± 3 | 111 ± 3 |
| C=CC(C)/C(C)=C(/N)O.O | 305 ± 3 | 87 ± 3 |
| C.C/C(=C(\N)O)C(C)C=O | 387 ± 3 | 50 ± 3 |
| CC/C(C)=C(/N)O.CC=O | 392 ± 3 | 76 ± 3 |

NC#CC(=C=S)/C=C\F

| product | barrier (kJ/mol) | reaction energy (kJ/mol) |
|---|---|---|
| N=C=C1C(S)=C1/C=C\F | 197 ± 3 | 106 ± 3 |
| NC1=C2C(=S)C12/C=C\F | 238 ± 3 | 75 ± 3 |
| N=C=C1C(=C=S)C1CF | 272 ± 3 | 63 ± 3 |
| N=CC1=C(/C=C\F)C1=S | 303 ± 3 | -19 ± 3 |

F.[N-]=[N+]=NC[SiH3]

| product | barrier (kJ/mol) | reaction energy (kJ/mol) |
|---|---|---|
| [H][H].[N-]=[N+]=NC[SiH2]F | 142 ± 2 | -116 ± 2 |

CN.CS(=O)(=O)CS

| product | barrier (kJ/mol) | reaction energy (kJ/mol) |
|---|---|---|
| CNS(C)(=O)(O)CS | 235 ± 2 | 215 ± 2 |

C=C(C)CS.CN

| product | barrier (kJ/mol) | reaction energy (kJ/mol) |
|---|---|---|
| CNCC(C)CS | 216 ± 2 | -66 ± 2 |
| CC(C)(CN)CS | 364 ± 2 | -103 ± 2 |
| CC(CS)CCN | 378 ± 2 | -92 ± 2 |

CCS.CN(C)C

| product | barrier (kJ/mol) | reaction energy (kJ/mol) |
|---|---|---|
| CCCS.CNC | 432 ± 9 | -16 ± 2 |